Calculated reactions, lowest barriers found (gas phase, electronic energies; reactants and products apart; closed-shell steps only; machine-learned potential)

From COCCCBO

| product | barrier (kcal/mol) | reaction energy (kcal/mol) |
|---|---|---|
| BO.C=CCOC | 48.1 ± 0.5 | +35.1 ± 0.5 |
| C.OB1CCCO1 | 63.1 ± 0.6 | -47.2 ± 0.5 |
| B=O.CCCOC | 67.2 ± 0.5 | +11.0 ± 0.5 |
| C=CCBO.CO | 74.3 ± 0.5 | +14.9 ± 0.5 |

From [O-]C12O[S+]1N2Cl

| product | barrier (kcal/mol) | reaction energy (kcal/mol) |
|---|---|---|
| O=S=NC(=O)Cl | 22.9 ± 0.4 | -42.8 ± 0.5 |
| O=C=O.S=NCl | 24.5 ± 0.5 | -25.5 ± 0.4 |

From C[C@H]1N=C2CN[C@]21C

| product | barrier (kcal/mol) | reaction energy (kcal/mol) |
|---|---|---|
| C/C=N\C1=C(C)NC1 | 22.8 ± 0.6 | -32.0 ± 0.6 |
| C/C=C(/C)NCC#N | 33.4 ± 0.6 | -58.5 ± 0.6 |

From C1CPON1.CC(=S)CON

| product | barrier (kcal/mol) | reaction energy (kcal/mol) |
|---|---|---|
| C.NOCC(=S)P1CCNO1 | 59.9 ± 0.8 | -8.9 ± 0.8 |

From COCCS(=O)(=O)Cl

| product | barrier (kcal/mol) | reaction energy (kcal/mol) |
|---|---|---|
| COCC=S(=O)=O.Cl | 55.6 ± 0.6 | +36.6 ± 0.6 |
| COC(C)OS(=O)Cl | 63.3 ± 0.6 | -5.4 ± 0.6 |
| COCC=S(=O)(O)Cl | 69.8 ± 0.6 | +42.8 ± 0.6 |
| O=S1(O)(Cl)CCOC1 | 80.0 ± 0.8 | +42.8 ± 0.6 |

From CP1CC1=C=O.OC/N=N/CBr

| product | barrier (kcal/mol) | reaction energy (kcal/mol) |
|---|---|---|
| CP1CC1C(=O)N(CBr)/N=C/O | 28.0 ± 0.9 | -54.7 ± 0.8 |
| CP1CC1(C=O)N(CBr)/N=C\O | 49.0 ± 0.8 | -36.9 ± 0.8 |
| CP1CC1(C=O)N(CBr)/N=C/O | 54.7 ± 0.9 | -33.5 ± 0.8 |

From CC1C=CNO1.OC[SiH2]O

| product | barrier (kcal/mol) | reaction energy (kcal/mol) |
|---|---|---|
| C[C@H]1ONC[C@H]1OC[SiH2]O | 54.3 ± 0.7 | -18.1 ± 0.7 |
| C[C@H]1C=CN[Si@@](O)(CO)O1.[H][H] | 57.6 ± 2.1 | -98.3 ± 0.7 |

From CC[C@](C)(ON)[C@@H]1CN1

| product | barrier (kcal/mol) | reaction energy (kcal/mol) |
|---|---|---|
| CCC(C)(CC=N)ON | 62.5 ± 2.1 | -15.3 ± 0.6 |